Isomers, calculated energies in kcal/mol (gas phase, electronic energies; best shapes found; from a machine-learned potential, ±0.5 kcal/mol)

isomer,energy
C=COC1=CC(C2CC2)C(C)=C1,0.0
CC(=C=C/C=C/C1CC1)CC=O,12.2
C=COC(C#CC)/C=C/C1CC1,35.1
C=CO[C@H]1/C(=C\C)[C@@H]1C=C1CC1,50.6